Calculated reactions and barriers (electronic energies, gas phase; products apart, ions in contact; ±0.6 kcal/mol)

reactant: C[N:1]([OH:2])[C:3]1([Br:4])CCCC1
product: C[N:1]([C:3]1([OH:2])CCCC1)[Br:4]
bonds: broken N1–O2, C3–Br4; formed N1–Br4, O2–C3
barrier: 51.8 kcal/mol
reaction energy: -9.8 kcal/mol

reactant: BrC1([N:2]([CH3:1])[OH:3])CCCC1
product: BrC1([N:2]=[CH2:1])CCCC1.[OH2:3]
bonds: broken C1–H4, N2–O3; formed O3–H4
barrier: 68.1 kcal/mol
reaction energy: -18.9 kcal/mol

reactant: C[N:1]([OH:2])[C:3]1([Br:4])CCC[CH2:5]1
product: C[N:1]([C:3]1=[CH:5]CCC1)[Br:4].[OH2:2]
bonds: broken N1–O2, C3–Br4, C5–H6; formed N1–Br4, O2–H6
barrier: 74.6 kcal/mol
reaction energy: +5.1 kcal/mol

reactant: C[N:1](O)[C:2]1([Br:3])CCC[CH2:4]1
product: C[NH+:1](O)[C:2]1=[CH:4]CCC1.[Br-:3]
bonds: broken C2–Br3, C4–H5; formed N1–H5
barrier: 76.1 kcal/mol
reaction energy: +21.6 kcal/mol